Easiest reactions found, calculated (gas phase, electronic energies; relative to separate molecules; ±0.7 kcal/mol)

Start: C1=CCC=C1.CCC(=O)F
- CC[C@]1(F)O[C@@H]2C=C[C@H]1C2: barrier 27.9 kcal/mol; ΔE = -0.2 kcal/mol  ([4+2] cycloaddition)
- C[C@H](C(=O)F)[C@@H]1C=CCC1: barrier 46.1 kcal/mol; ΔE = -18.4 kcal/mol  (addition)
- CCC(F)OC1C=CC=C1: barrier 56.7 kcal/mol; ΔE = 10.3 kcal/mol  (addition)
- O=C(F)CCC1C=CCC1: barrier 57.4 kcal/mol; ΔE = -17.9 kcal/mol  (addition)